Calculated relative energies of isomers, kcal/mol (electronic energies, gas phase; best shapes found; machine-learned potential, ±0.7 kcal/mol)

| isomer | energy |
|---|---|
| C/C=C1\CNC(C)\C1=C/N | 0 |
| C=CC1=C(CN)C(C)NC1 | 3 |
| CC=C=C1CNCNC1C | 17 |
| C=NC(C)C(=C=CC)CN | 31 |